Calculated reactions (gas phase, electronic energies; relative to separate molecules; closed-shell steps only; machine-learned potential, ±0.9 kcal/mol)

reactant: NC1(S)C(=[CH2:3])[NH:4]1.S/N=c1\c#[c:2]c(=[O:1])[nH]s1
product: NC1(S)C([CH2:3][C:2]2=C=C([N-]S)S[NH+]=C2[OH:1])=[N:4]1
bonds: broken N4–H5; formed O1–H5, C2–C3
barrier: -1.4 kcal/mol


reactant: CC[C:1]1([CH3:2])[BH-:3](OC)[O+:5]=C(C)[O:4]1
product: CC(=[O:4])[OH:5].CC[C:1](=[CH2:2])[BH:3]OC
bonds: broken C1–O4, C2–H6, B3–O5; formed O5–H6
barrier: 57.7 kcal/mol